Easiest reactions found, calculated (electronic energies, gas phase; relative to separate molecules; products apart, ions in contact)

# C=C[C@@H](CCl)C[C@H](C=C)C(F)(F)F
1. FC(F)(F)C1=CCCCC(CCl)C1; energy change -90 ± 4 kJ/mol, activation energy 200 ± 4 kJ/mol
2. C/C=C\CCl.C=CC(=C)C(F)(F)F; energy change 91 ± 4 kJ/mol, activation energy 252 ± 4 kJ/mol
3. C=CC(CC(C=C)CCl)=C(F)F.F; energy change 104 ± 4 kJ/mol, activation energy 310 ± 4 kJ/mol  (loss of hydrogen fluoride)

* * *

# C=CCCC(Br)C#N
1. C=C(Br)C#N.C=CC; energy change 104 ± 2 kJ/mol, activation energy 228 ± 2 kJ/mol  (loss of propene)
2. BrC1=C=NCCCC1; energy change 108 ± 2 kJ/mol, activation energy 258 ± 3 kJ/mol
3. C=C[C@@H]1C[C@H](Br)[C]N1; energy change 139 ± 2 kJ/mol, activation energy 330 ± 9 kJ/mol
4. N#CC1(Br)CCCC1; energy change -79 ± 2 kJ/mol, activation energy 374 ± 2 kJ/mol

* * *

# NC(N)C(=O)S.OP1C2CN21
1. NC(N)[C@@](O)(S)OP1[C@H]2CN21; energy change -5 ± 3 kJ/mol, activation energy 144 ± 3 kJ/mol  (addition)
2. NC(N)[C@@]1(S)OP(O)N2C[C@H]21; energy change -225 ± 3 kJ/mol, activation energy 172 ± 3 kJ/mol

* * *

# NC(Br)CCCCO
1. [Br-].[NH2+]=CCCCCO; energy change 42 ± 3 kJ/mol, activation energy 99 ± 2 kJ/mol  (dissociation)
2. C=CCCC(N)Br.O; energy change 45 ± 2 kJ/mol, activation energy 298 ± 2 kJ/mol  (loss of water)
3. Br.N/C=C/CCCO; energy change 94 ± 2 kJ/mol, activation energy 312 ± 2 kJ/mol  (loss of hydrogen bromide)
4. C=O.CCCC(N)Br; energy change 74 ± 2 kJ/mol, activation energy 416 ± 2 kJ/mol  (loss of formaldehyde)

* * *

# C=CCCC(C=C)C=C
1. C=CC1=CCCCCC1; energy change -101 ± 2 kJ/mol, activation energy 204 ± 2 kJ/mol
2. C=C[C@@H]1CC=CC[C@@H]1C; energy change -102 ± 2 kJ/mol, activation energy 216 ± 2 kJ/mol
3. C#C.C=CCC/C=C\C; energy change 158 ± 2 kJ/mol, activation energy 298 ± 2 kJ/mol  (loss of acetylene)
4. C#C.C=CCC/C=C/C; energy change 152 ± 2 kJ/mol, activation energy 303 ± 2 kJ/mol  (loss of acetylene)
5. C=C.C=CC(C=C)C=C; energy change 113 ± 2 kJ/mol, activation energy 339 ± 9 kJ/mol  (loss of ethylene)
6. C=CCC/C(C=C)=C\C; energy change -27 ± 2 kJ/mol, activation energy 341 ± 2 kJ/mol  ([1,3] hydrogen shift)
7. C=C[C@@H]1CCC(=C)[C@H]1C; energy change -89 ± 2 kJ/mol, activation energy 397 ± 2 kJ/mol
8. C=CC1CCCCC1=C; energy change -100 ± 2 kJ/mol, activation energy 441 ± 2 kJ/mol

* * *

# C=NC/C(O)=C1/C/C(=C/C)N1
1. C/C=C1/C/C(=C2/CNCO2)N1; energy change -27 ± 3 kJ/mol, activation energy 189 ± 3 kJ/mol
2. C=NC/C(O)=C1/C[C@@H]2[C@@H](C)N12; energy change 65 ± 3 kJ/mol, activation energy 292 ± 3 kJ/mol

* * *

# COC1=C(Cl)C1
1. C=C(Cl)[C]OC; energy change 51 ± 2 kJ/mol, activation energy 146 ± 2 kJ/mol  (ring opening)
2. CC1(Cl)CC1=O; energy change -143 ± 2 kJ/mol, activation energy 285 ± 2 kJ/mol  ([1,3] shift of a group)
3. COC1C=C1Cl; energy change -10 ± 2 kJ/mol, activation energy 338 ± 2 kJ/mol  ([1,3] hydrogen shift)

* * *

# N=N/C(C#CPCS)=C/Br
1. N#N.SCPC=C=C=CBr; energy change -172 ± 3 kJ/mol, activation energy 66 ± 3 kJ/mol  (loss of nitrogen)

* * *

# CC(S)=C=C=O.OC1CNO1
1. CC(=[SH+])C(=C=O)[N-]CC(O)O; energy change -192 ± 3 kJ/mol, activation energy 110 ± 3 kJ/mol
2. C[C@@](S)(C=C=O)O[C@H]1CNO1; energy change -88 ± 3 kJ/mol, activation energy 168 ± 3 kJ/mol  (addition)
3. CC(S)=C=C(O)OC1CNO1; energy change -18 ± 3 kJ/mol, activation energy 176 ± 3 kJ/mol  (addition)

* * *

# CS(=O)(=O)O[C@@H]1C[C@H](C=O)CO1
1. CS(=O)(=O)O.O=CC1C=COC1; energy change 86 ± 4 kJ/mol, activation energy 141 ± 4 kJ/mol
2. C=S(=O)(O)OC1CC(C=O)CO1; energy change 193 ± 4 kJ/mol, activation energy 289 ± 4 kJ/mol  ([1,3] hydrogen shift)
3. C=C(C=O)CC(O)OS(C)(=O)=O; energy change 11 ± 4 kJ/mol, activation energy 334 ± 4 kJ/mol
4. C=O.CS(=O)(=O)OC1C=CCO1; energy change 125 ± 4 kJ/mol, activation energy 349 ± 4 kJ/mol  (loss of formaldehyde)
5. CC(C=O)CC(=O)OS(C)(=O)=O; energy change -54 ± 4 kJ/mol, activation energy 379 ± 9 kJ/mol

* * *

# C/C(=C/O)CN.C/C(Cl)=N\O
1. C[C@](C=O)(CN)[C@](C)(Cl)NO; energy change -65 ± 3 kJ/mol, activation energy 123 ± 3 kJ/mol  (addition)

* * *

# C=C[C@@H](C=O)C[C@@H]([SiH3])C=C
1. C[C@H]1CC=C([SiH3])C[C@@H]1C=O; energy change -112 ± 3 kJ/mol, activation energy 192 ± 3 kJ/mol